Calculated reactions, lowest barriers found (electronic energies, gas phase; products apart, ions in contact; closed-shell steps only; machine-learned potential)

# O=C(O)CC=S

| product | barrier (kcal/mol) | reaction energy (kcal/mol) | kind |
|---|---|---|---|
| C=CS.O=C=O | 33 ± 1 | -5 ± 1 | loss of carbon dioxide |
| O=C(O)/C=C/S | 54 ± 1 | -3 ± 1 | [1,3] hydrogen shift |
| O=C1CC(S)O1 | 55 ± 1 | 8 ± 1 |  |
| O=C(O)/C=C\S | 61 ± 1 | -5 ± 1 | [1,3] hydrogen shift |
| C=CSC(=O)O | 61 ± 1 | 0 ± 1 | [1,3] shift of a group |
| CC=S.O=C=O | 73 ± 1 | -7 ± 1 | loss of carbon dioxide |


# COC(=O)C(=S)CCF

| product | barrier (kcal/mol) | reaction energy (kcal/mol) | kind |
|---|---|---|---|
| COC1(O)S/C1=C/CF | 52 ± 1 | 32 ± 1 |  |
| C=CC(=S)C(=O)OC.F | 58 ± 1 | 10 ± 1 | loss of hydrogen fluoride |
| COC(=O)/C(S)=C/CF | 60 ± 1 | -3 ± 1 | [1,3] hydrogen shift |
| COC1(F)OCCC1=S | 74 ± 1 | 6 ± 1 |  |
| COC(=O)C(=S)C(C)F | 90 ± 1 | -1 ± 1 |  |


# O=CCC=S

| product | barrier (kcal/mol) | reaction energy (kcal/mol) | kind |
|---|---|---|---|
| C=CS.[C-]#[O+] | 33 ± 1 | 0 ± 1 | loss of carbon monoxide |
| C=CSC=O | 40 ± 1 | -6 ± 1 | [1,3] shift of a group |
| O=C/C=C\S | 51 ± 1 | -6 ± 1 | [1,3] hydrogen shift |
| O=C/C=C/S | 53 ± 1 | -5 ± 1 | [1,3] hydrogen shift |
| O/C=C/C=S | 58 ± 1 | -2 ± 1 | [1,3] hydrogen shift |
| C=COC=S | 59 ± 1 | 6 ± 1 | [1,3] shift of a group |


# OCCC(=S)Cl

| product | barrier (kcal/mol) | reaction energy (kcal/mol) | kind |
|---|---|---|---|
| Cl.OCC=C=S | 40 ± 1 | 22 ± 1 | loss of hydrogen chloride |
| C=C(S)Cl.C=O | 40 ± 1 | 26 ± 1 | loss of formaldehyde |
| Cl.S=C1CCO1 | 42 ± 1 | 13 ± 1 | loss of hydrogen chloride |
| SC1(Cl)CCO1 | 48 ± 1 | 12 ± 1 |  |
| OC/C=C(\S)Cl | 50 ± 1 | 6 ± 1 |  |
| C=CC(=S)Cl.O | 56 ± 1 | 10 ± 1 | loss of water |
| OC/C=C(/S)Cl | 61 ± 1 | 7 ± 1 | [1,3] hydrogen shift |
| OSC1(Cl)CC1 | 82 ± 1 | 19 ± 1 |  |
| C=O.CC(=S)Cl | 92 ± 1 | 18 ± 1 | loss of formaldehyde |
| O=CCC(=S)Cl.[H][H] | 95 ± 1 | 27 ± 1 | loss of hydrogen |


# CC(=O)CC(=S)c1ccccc1

| product | barrier (kcal/mol) | reaction energy (kcal/mol) | kind |
|---|---|---|---|
| CC1=CC(=S)C2(C=CC=CC2)O1 | 68 ± 1 | 21 ± 1 |  |
| C=C1CC(c2ccccc2)SO1 | 69 ± 2 | 20 ± 1 |  |
| C/C(O)=C/C(=S)c1ccccc1 | 80 ± 1 | -5 ± 1 |  |
| CC(=O)/C=C1\SC2C=CCC=C12 | 112 ± 1 | 33 ± 1 |  |


# COCCC(F)=S

| product | barrier (kcal/mol) | reaction energy (kcal/mol) | kind |
|---|---|---|---|
| C=CC(F)=S.CO | 52 ± 1 | 14 ± 1 | loss of methanol |
| COCC=C=S.F | 62 ± 1 | 21 ± 1 | loss of hydrogen fluoride |
| COC/C=C(\F)S | 63 ± 1 | 12 ± 1 | [1,3] hydrogen shift |
| FC1(S)CCOC1 | 64 ± 1 | -11 ± 1 |  |
| C=COC.FC=S | 65 ± 1 | 26 ± 1 |  |
| F.S=C1CCOC1 | 73 ± 1 | -1 ± 1 | loss of hydrogen fluoride |
| C.O=CCC(F)=S | 90 ± 2 | 2 ± 1 | loss of methane |
| C=O.CCC(F)=S | 91 ± 2 | 8 ± 1 | loss of formaldehyde |


# O=S([O-])CF

| product | barrier (kcal/mol) | reaction energy (kcal/mol) | kind |
|---|---|---|---|
| O=S1CO1.[F-] | 40 ± 1 | 32 ± 1 | loss of fluoride |
| [O-]/S(O)=C\F | 46 ± 1 | 42 ± 1 | [1,3] hydrogen shift |
| [O-]/S(O)=C/F | 48 ± 1 | 41 ± 1 | [1,3] hydrogen shift |


# CC#CCS(=O)[O-]

| product | barrier (kcal/mol) | reaction energy (kcal/mol) | kind |
|---|---|---|---|
| CC1=[C-]CS(=O)O1 | 22 ± 1 | 21 ± 1 | ring closure (ring of 5) |
| C=C=C(C)S(=O)[O-] | 27 ± 1 | -1 ± 1 | [1,3] shift of a group |
| [CH2-]C#CCS(=O)O | 39 ± 1 | 34 ± 1 | [1,6] hydrogen shift |
| C[C-]=C=CS(=O)O | 40 ± 1 | 28 ± 1 | [1,3] hydrogen shift |


# N#CCCS(=O)[O-]

| product | barrier (kcal/mol) | reaction energy (kcal/mol) | kind |
|---|---|---|---|
| N#CC/C=S(\[O-])O | 47 ± 1 | 37 ± 1 | [1,3] hydrogen shift |
| N#CC/C=S(/[O-])O | 49 ± 1 | 39 ± 1 | [1,3] hydrogen shift |
| C=C.N#CS(=O)[O-] | 52 ± 1 | 26 ± 1 | loss of ethylene |
| O=S1CCO1.[C-]#N | 57 ± 1 | 47 ± 1 | loss of cyanide |


# CS(=O)CS(=O)[O-]

| product | barrier (kcal/mol) | reaction energy (kcal/mol) | kind |
|---|---|---|---|
| CS(=O)/C=S(/[O-])O | 41 ± 1 | 24 ± 1 | [1,3] hydrogen shift |
| CS(=O)/C=S(\[O-])O | 41 ± 1 | 29 ± 1 | [1,3] hydrogen shift |
| C=S=O.CS(=O)[O-] | 50 ± 1 | 12 ± 1 |  |
| [CH2-][S+](O)CS(=O)[O-] | 53 ± 1 | 25 ± 1 | [1,3] hydrogen shift |
| C[S+](O)[CH-]S(=O)[O-] | 55 ± 1 | 28 ± 1 | [1,3] hydrogen shift |
| COS(=O)CS[O-] | 62 ± 1 | 27 ± 1 | [1,4] shift of a group |


# O=S([O-])CO

| product | barrier (kcal/mol) | reaction energy (kcal/mol) | kind |
|---|---|---|---|
| [O-]/S(O)=C\O | 48 ± 1 | 42 ± 1 | [1,3] hydrogen shift |


# C[Si](C)(C)CS(=O)[O-]

| product | barrier (kcal/mol) | reaction energy (kcal/mol) | kind |
|---|---|---|---|
| C[Si](C)(C)/C=S(\[O-])O | 39 ± 1 | 25 ± 1 | [1,3] hydrogen shift |
| C[Si](C)(C)/C=S(/[O-])O | 40 ± 1 | 26 ± 1 | [1,3] hydrogen shift |
| CC[Si](C)(C)OS[O-] | 54 ± 1 | -3 ± 1 |  |